Calculated barriers (gas phase, electronic energies; relative to separate molecules)

Start: CCN(C)[C@@]1(F)C[C@@]1(C)N
→ CCN(C)C1=CC1(C)N.F: activation energy 45.4 ± 0.7 kcal/mol
→ C=C.CN[C@@]1(F)C[C@@]1(C)N: activation energy 75.0 ± 0.7 kcal/mol
→ C=C1CC1(F)N(C)CC.N: activation energy 77.2 ± 0.7 kcal/mol
→ CC/N=C1\CC1(C)N.CF: activation energy 98.9 ± 0.7 kcal/mol

* * *

Start: C=C(CS)NN.OC/C=C(\O)F
→ C[C@@](CS)(NN)[C@@H](CO)C(=O)F: activation energy 10.0 ± 0.8 kcal/mol
→ N/N=C(\CS)CC(O)(F)CCO: activation energy 27.8 ± 0.8 kcal/mol
→ C=C(CS)N(N)C(O)(F)CCO: activation energy 45.4 ± 0.8 kcal/mol

* * *

Start: C/C(=N/[N+]#N)[O][Al-]([Cl])([Cl])[Cl]
→ C[N+]#C[O][Al-]([Cl])([Cl])[Cl].N#N: activation energy 23.2 ± 0.7 kcal/mol
→ C=C(N=[N+]=[N-])[OH+][Al-]([Cl])([Cl])[Cl]: activation energy 75.9 ± 0.7 kcal/mol

* * *

Start: C=C(C)SC(S)=C=C=O
→ C=C(C)SC(=S)C=C=O: activation energy 25.8 ± 0.6 kcal/mol
→ CC(=S)CC(=O)C#CS: activation energy 26.6 ± 0.6 kcal/mol
→ CC(C)=S.O=C=C=C=S: activation energy 28.7 ± 0.7 kcal/mol

* * *

Start: C=NC/C(F)=C(\C)C(C)N
→ C#N.C=C(F)[C@@H](C)[C@H](C)N: activation energy 45.2 ± 0.7 kcal/mol
→ C=C(C(C)N)C1(F)CNC1: activation energy 62.2 ± 2.1 kcal/mol
→ C[C@@H](N)[C@]1(C)CN=C[C@@H]1F: activation energy 72.3 ± 0.7 kcal/mol
→ C=NC[C@@H](F)[C@@]1(C)N[C@@H]1C: activation energy 83.1 ± 0.7 kcal/mol

* * *

Start: OCOCCCS
→ C=O.OCCCS: activation energy 47.5 ± 0.5 kcal/mol
→ C=C.C=S.OCO: activation energy 74.3 ± 0.5 kcal/mol
→ C=CCS.OCO: activation energy 75.1 ± 0.5 kcal/mol
→ C=CCOCO.S: activation energy 80.3 ± 0.5 kcal/mol

* * *

Start: N[C@@H]1O[C@@H]2C[C@H]12
→ N/C=C\CC=O: activation energy 31.4 ± 0.4 kcal/mol
→ N=COC1CC1: activation energy 86.1 ± 0.5 kcal/mol

* * *

Start: NC1(O)CCC(=O)C1
→ C=C(O)CCC(N)=O: activation energy 40.3 ± 0.6 kcal/mol
→ N.O=C1CCC(=O)C1: activation energy 42.1 ± 0.6 kcal/mol
→ C=C(O)CCC(=N)O: activation energy 48.2 ± 0.6 kcal/mol
→ NC1=CC(=O)CC1.O: activation energy 53.2 ± 0.6 kcal/mol
→ N=C1CCC(=O)C1.O: activation energy 54.7 ± 0.6 kcal/mol
→ NC1=CCC(=O)C1.O: activation energy 58.4 ± 0.6 kcal/mol
→ N[C@@]12CC[C@@](O)(C1)O2: activation energy 69.8 ± 0.6 kcal/mol
→ NC1(O)C=C(O)CC1: activation energy 74.4 ± 0.6 kcal/mol